Loss of carbon monoxide, calculated barrier (electronic energies, gas phase; closed-shell steps only)

(barrier; kcal/mol)
C/N=C/OC(=O)COC → C/N=C/OCOC.[C-]#[O+]: 83.7 ± 0.6
O=CCC(=O)CO → C=C(O)CO.[C-]#[O+]: 44.2 ± 0.3
O=C(OF)C(=O)N(F)Cl → O=C(OF)N(F)Cl.[C-]#[O+]: 48.9 ± 0.6
C=CNC(C)=C=O → C=C/N=C/C.[C-]#[O+]: 68.0 ± 0.5
O=CC(O)C(=O)COC(F)(F)F → O/C=C(/O)COC(F)(F)F.[C-]#[O+]: 46.7 ± 0.8
CC(=O)C(O)C=O → C/C(O)=C/O.[C-]#[O+]: 57.5 ± 0.3